Calculated reaction path (gas phase, electronic energies; machine-learned potential, ±0.03 eV)

C=C(C=O)C1=NC=CC1 → C=C(C=O)C1=CCC=N1 ([1,5] hydrogen shift)

Start (Å)
C -1.96 1.33 0.54
C -1.29 0.25 0.12
C -2.10 -0.93 -0.26
O -1.65 -2.00 -0.63
C 0.18 0.22 0.05
N 0.88 1.26 0.35
C 2.24 0.90 0.19
C 2.39 -0.37 -0.22
C 1.02 -0.96 -0.35
H -1.44 2.23 0.84
H -3.05 1.32 0.58
H -3.19 -0.78 -0.18
H 3.00 1.63 0.39
H 3.31 -0.89 -0.42
H 0.78 -1.30 -1.36
H 0.85 -1.82 0.31

Saddle point (Å), 1.21 eV above the start
C -1.98 1.36 0.39
C -1.32 0.26 -0.01
C -2.15 -0.87 -0.48
O -1.73 -1.93 -0.89
C 0.14 0.17 0.01
N 0.89 1.17 0.53
C 2.17 0.81 0.43
C 2.32 -0.44 -0.17
C 0.94 -0.88 -0.46
H -1.45 2.23 0.75
H -3.06 1.39 0.36
H -3.24 -0.67 -0.43
H 2.96 1.44 0.81
H 3.22 -0.96 -0.47
H 0.64 -1.77 -0.99
H 1.62 -1.24 0.58

Product (Å), -0.05 eV from the start
C -1.96 1.43 0.22
C -1.35 0.29 -0.14
C -2.20 -0.76 -0.74
O -1.83 -1.85 -1.12
C 0.08 0.08 0.04
N 0.84 1.13 0.65
C 2.06 0.71 0.70
C 2.24 -0.67 0.14
C 0.85 -0.99 -0.27
H -1.41 2.24 0.66
H -3.03 1.54 0.07
H -3.27 -0.47 -0.82
H 2.84 1.32 1.12
H 2.95 -0.67 -0.69
H 0.51 -1.90 -0.73
H 2.64 -1.36 0.90

Bond lengths, start to saddle to product (Å; atoms in order): C9–H16 1.09, 1.29, 2.17; C8–H16 2.17, 1.30, 1.09